Lowest calculated barriers found (electronic energies, gas phase; reactants and products apart; closed-shell steps only; from a machine-learned potential)

{
 "reactant": "NCC1=C(N)OCCO1",
 "reactions_kcal_mol": [
  {
   "product": "C=C1OCCOC1=N.N",
   "reaction_energy": 6.5,
   "barrier": 35.9,
   "error": 0.6,
   "type": "loss of ammonia"
  },
  {
   "product": "C=C.NCC(=O)C(N)=O",
   "reaction_energy": -9.1,
   "barrier": 46.2,
   "error": 0.7,
   "type": "retro-[4+2] cycloaddition"
  },
  {
   "product": "N=C1OCCOC1CN",
   "reaction_energy": -6.0,
   "barrier": 49.6,
   "error": 0.6
  },
  {
   "product": "N=C=C(CN)OCCO",
   "reaction_energy": 25.4,
   "barrier": 69.8,
   "error": 0.6
  },
  {
   "product": "NC/C=C(\\N)OCC=O",
   "reaction_energy": 5.1,
   "barrier": 106.4,
   "error": 2.1
  }
 ]
}

{
 "reactant": "CC[C@@H]1C(C)=CS[C@]1(O)CC",
 "reactions_kcal_mol": [
  {
   "product": "CCC(=O)[C@H](CC)[C@H](C)C=S",
   "reaction_energy": 8.4,
   "barrier": 42.3,
   "error": 0.8
  },
  {
   "product": "CCC/C(C)=C\\SC(=O)CC",
   "reaction_energy": 0.3,
   "barrier": 88.2,
   "error": 0.8
  }
 ]
}

{
 "reactant": "C/C(N)=C(/Br)C(=S)OC#N",
 "reactions_kcal_mol": [
  {
   "product": "CC(N)(N=C=O)C(Br)=C=S",
   "reaction_energy": -8.6,
   "barrier": 18.5,
   "error": 0.7,
   "type": "[3,3] sigmatropic shift"
  },
  {
   "product": "CC1(N)SC(OC#N)=C1Br",
   "reaction_energy": 16.4,
   "barrier": 22.1,
   "error": 0.7,
   "type": "ring closure (ring of 4)"
  }
 ]
}

{
 "reactant": "C#CCC(=O)/C=C(\\O)CC#N",
 "reactions_kcal_mol": [
  {
   "product": "C#CC/C(O)=C/C(=O)CC#N",
   "reaction_energy": -0.4,
   "barrier": 4.8,
   "error": 0.8,
   "type": "[1,5] hydrogen shift"
  },
  {
   "product": "C#CCC(=O)C=C=O.C=C=N",
   "reaction_energy": 49.5,
   "barrier": 63.5,
   "error": 0.8
  },
  {
   "product": "C#CC.N#CCC(=O)C=C=O",
   "reaction_energy": 23.3,
   "barrier": 65.5,
   "error": 0.8
  },
  {
   "product": "N#CC/C(O)=C/c1ccco1",
   "reaction_energy": -23.3,
   "barrier": 69.0,
   "error": 0.8
  },
  {
   "product": "C#C/C=C(O)/C=C(\\O)CC#N",
   "reaction_energy": 7.3,
   "barrier": 78.4,
   "error": 0.8,
   "type": "[1,3] hydrogen shift"
  },
  {
   "product": "N#CC/C(O)=C/C1C=C=CO1",
   "reaction_energy": 56.2,
   "barrier": 78.8,
   "error": 0.8
  },
  {
   "product": "C#CCC(=O)/C=C(\\O)C1C=N1",
   "reaction_energy": 41.2,
   "barrier": 81.1,
   "error": 2.2
  },
  {
   "product": "C=C=CC(=O)CC(=O)CC#N",
   "reaction_energy": -1.2,
   "barrier": 83.7,
   "error": 0.8
  },
  {
   "product": "C#CCC(=O)C=C=O.CC#N",
   "reaction_energy": 21.6,
   "barrier": 107.6,
   "error": 0.8
  }
 ]
}

{
 "reactant": "O=C(/C=C\\O)CC(F)F",
 "reactions_kcal_mol": [
  {
   "product": "O=C/C=C(\\O)CC(F)F",
   "reaction_energy": 0.5,
   "barrier": 4.0,
   "error": 0.6,
   "type": "[1,5] hydrogen shift"
  },
  {
   "product": "F.O=C(/C=C\\O)/C=C/F",
   "reaction_energy": 19.2,
   "barrier": 63.5,
   "error": 0.6,
   "type": "loss of hydrogen fluoride"
  },
  {
   "product": "O=CCC(=O)CC(F)F",
   "reaction_energy": 6.0,
   "barrier": 71.0,
   "error": 0.6,
   "type": "[1,3] hydrogen shift"
  },
  {
   "product": "O/C=C\\C(O)=C\\C(F)F",
   "reaction_energy": 14.9,
   "barrier": 76.5,
   "error": 0.6,
   "type": "[1,3] hydrogen shift"
  },
  {
   "product": "OC=C=C(O)CC(F)F",
   "reaction_energy": 35.7,
   "barrier": 79.9,
   "error": 0.6,
   "type": "[1,3] hydrogen shift"
  }
 ]
}

{
 "reactant": "C[Si](C)(C)CC(=O)/C=C(\\O)Br",
 "reactions_kcal_mol": [
  {
   "product": "C[Si](C)(C)C/C(O)=C/C(=O)Br",
   "reaction_energy": -7.4,
   "barrier": 3.9,
   "error": 0.8,
   "type": "[1,5] hydrogen shift"
  },
  {
   "product": "Br.C[Si](C)(C)CC(=O)C=C=O",
   "reaction_energy": 19.2,
   "barrier": 59.2,
   "error": 0.8,
   "type": "loss of hydrogen bromide"
  },
  {
   "product": "C[Si](C)(C)CC(=O)CC(=O)Br",
   "reaction_energy": -4.6,
   "barrier": 66.7,
   "error": 0.8,
   "type": "[1,3] hydrogen shift"
  },
  {
   "product": "C=[Si](C)C.CC(=O)/C=C(\\O)Br",
   "reaction_energy": 56.2,
   "barrier": 101.0,
   "error": 0.8
  }
 ]
}

{
 "reactant": "C=C=C(O)CS.N=C/C(Br)=C\\S",
 "reactions_kcal_mol": [
  {
   "product": "C=C(/C(O)=C/S)C(N)/C(Br)=C\\S",
   "reaction_energy": -36.8,
   "barrier": 22.3,
   "error": 0.9,
   "type": "addition"
  },
  {
   "product": "C#C[C@@](O)(CS)[C@](Br)(C=N)CS",
   "reaction_energy": -14.9,
   "barrier": 37.5,
   "error": 0.8,
   "type": "addition"
  }
 ]
}

{
 "reactant": "NN1[C@@H](C=S)[Si@@]1(N)CCl",
 "reactions_kcal_mol": [
  {
   "product": "N[Si](/C=C\\[S-])(CCl)N=[NH2+]",
   "reaction_energy": -6.6,
   "barrier": 7.8,
   "error": 0.6,
   "type": "ring opening"
  },
  {
   "product": "N[Si](/C=C/[S-])(CCl)N=[NH2+]",
   "reaction_energy": 7.9,
   "barrier": 11.7,
   "error": 0.7,
   "type": "ring opening"
  }
 ]
}

{
 "reactant": "CC1=CC(O)=C(C)C1",
 "reactions_kcal_mol": [
  {
   "product": "CC1=CC(C)C=C1O",
   "reaction_energy": 1.0,
   "barrier": 32.0,
   "error": 0.3,
   "type": "[1,5] hydrogen shift"
  },
  {
   "product": "CC1=CC(=O)C(C)C1",
   "reaction_energy": -13.8,
   "barrier": 64.0,
   "error": 0.3,
   "type": "[1,3] hydrogen shift"
  },
  {
   "product": "C=C1CC(C)C=C1O",
   "reaction_energy": 3.1,
   "barrier": 75.4,
   "error": 0.3,
   "type": "[1,5] hydrogen shift"
  }
 ]
}

{
 "reactant": "CC[C@@H]1C[C@@]1(O)CSC",
 "reactions_kcal_mol": [
  {
   "product": "C=C(O)CC(CC)SC",
   "reaction_energy": -9.6,
   "barrier": 63.6,
   "error": 0.6
  },
  {
   "product": "CCC(C)C(=O)CSC",
   "reaction_energy": -19.6,
   "barrier": 71.4,
   "error": 0.6
  },
  {
   "product": "CCC1C/C1=C\\SC.O",
   "reaction_energy": 23.5,
   "barrier": 77.5,
   "error": 0.6,
   "type": "loss of water"
  },
  {
   "product": "CCC1CC1=O.CSC",
   "reaction_energy": 29.3,
   "barrier": 97.1,
   "error": 0.6
  }
 ]
}

{
 "reactant": "NC1COC2=C(C2)O1",
 "reactions_kcal_mol": [
  {
   "product": "C=CN.O=C1CC1=O",
   "reaction_energy": -4.2,
   "barrier": 29.6,
   "error": 0.6,
   "type": "retro-[4+2] cycloaddition"
  },
  {
   "product": "N[C@@H]1CO[C@@]12CC2=O",
   "reaction_energy": -19.5,
   "barrier": 36.5,
   "error": 0.6,
   "type": "[1,3] shift of a group"
  }
 ]
}

{
 "reactant": "C=CC(O)[SiH2]S",
 "reactions_kcal_mol": [
  {
   "product": "C/C=C\\O.[SiH2]=S",
   "reaction_energy": 19.4,
   "barrier": 24.4,
   "error": 0.4
  },
  {
   "product": "C/C=C/O.[SiH-]=[SH+]",
   "reaction_energy": 33.5,
   "barrier": 43.9,
   "error": 0.4
  },
  {
   "product": "C=CC[SiH](O)S",
   "reaction_energy": -50.2,
   "barrier": 47.4,
   "error": 0.4
  },
  {
   "product": "OC1CCS[SiH2]1",
   "reaction_energy": -15.6,
   "barrier": 58.5,
   "error": 0.4
  },
  {
   "product": "C=C[C@@H]1O[Si@H]1S.[H][H]",
   "reaction_energy": 18.2,
   "barrier": 61.0,
   "error": 0.4,
   "type": "loss of hydrogen"
  },
  {
   "product": "C[C@@H]1O[C@H]1[SiH2]S",
   "reaction_energy": 6.1,
   "barrier": 67.4,
   "error": 0.4
  },
  {
   "product": "C=C=C[SiH2]S.O",
   "reaction_energy": 15.2,
   "barrier": 78.1,
   "error": 0.4,
   "type": "loss of water"
  }
 ]
}